Calculated reaction path (gas phase, no zero-point energy; ±0.7 kcal/mol)

C=COCC(Cl)(Cl)C(C)CC → C=CO/C=C(/Cl)C(C)CC.Cl (loss of hydrogen chloride)

25
reactant, positions in Å
C 2.42 0.91 3.10
C 1.16 0.55 2.86
O 0.46 0.57 1.70
C 1.10 1.01 0.52
C 1.01 -0.09 -0.54
Cl 2.10 -1.41 -0.01
Cl 1.67 0.63 -2.03
C -0.40 -0.65 -0.76
C -0.43 -1.71 -1.86
C -1.41 0.47 -1.02
C -2.84 -0.04 -1.14
H 2.78 0.80 4.12
H 3.11 1.28 2.36
H 0.52 0.18 3.65
H 2.14 1.25 0.67
H 0.58 1.90 0.15
H -0.66 -1.12 0.19
H -0.29 -1.25 -2.84
H 0.34 -2.45 -1.71
H -1.39 -2.22 -1.85
H -1.13 1.00 -1.93
H -1.38 1.19 -0.20
H -3.13 -0.62 -0.26
H -2.97 -0.68 -2.02
H -3.54 0.79 -1.24

25
transition state, 52 kcal/mol above the reactant
C 2.04 0.91 3.11
C 0.77 1.01 2.73
O 0.27 1.00 1.45
C 1.22 1.09 0.43
C 0.79 0.45 -0.78
Cl 2.75 -1.42 -0.02
Cl 1.54 0.95 -2.19
C -0.32 -0.52 -0.84
C -0.17 -1.59 -1.91
C -1.59 0.35 -1.02
C -2.86 -0.48 -0.86
H 2.26 0.93 4.16
H 2.86 0.75 2.42
H -0.04 1.12 3.43
H 2.09 0.30 0.55
H 1.66 2.08 0.31
H -0.36 -0.97 0.16
H -0.24 -1.16 -2.91
H 0.79 -2.08 -1.79
H -0.96 -2.33 -1.79
H -1.56 0.82 -2.00
H -1.59 1.15 -0.27
H -2.87 -0.99 0.10
H -2.94 -1.23 -1.65
H -3.74 0.16 -0.92

25
product, 10 kcal/mol relative to the reactant
C 2.41 0.77 3.00
C 1.09 0.88 2.93
O 0.32 0.91 1.79
C 0.97 1.17 0.62
C 0.53 0.65 -0.53
Cl 3.58 -1.42 -0.03
Cl 1.31 1.18 -1.98
C -0.64 -0.28 -0.68
C -0.26 -1.53 -1.47
C -1.83 0.46 -1.29
C -3.11 -0.37 -1.31
H 2.87 0.77 3.98
H 3.04 0.65 2.14
H 0.45 0.95 3.80
H 2.55 -0.65 -0.10
H 1.80 1.86 0.68
H -0.91 -0.58 0.34
H -0.04 -1.28 -2.51
H 0.62 -2.02 -1.05
H -1.08 -2.25 -1.46
H -1.58 0.77 -2.30
H -2.00 1.37 -0.71
H -3.34 -0.74 -0.31
H -3.02 -1.23 -1.97
H -3.95 0.23 -1.65

Changing bonds at start, saddle and product (Å; atoms numbered as listed): C4–H15 1.08, 1.18, 2.51; C5–Cl6 1.79, 2.81, 3.72; Cl6–H15 2.75, 1.92, 1.28


CC/N=C(\S)C(=O)Cl → CC/N=C1\SC1(O)Cl

14
reactant, positions in Å
C 1.51 -1.61 -0.34
C 1.06 -0.21 -0.74
N -0.37 -0.10 -0.53
C -0.84 0.78 0.26
S 0.10 1.98 1.16
C -2.34 0.84 0.48
O -2.87 1.59 1.23
Cl -3.26 -0.31 -0.46
H 2.58 -1.72 -0.54
H 1.33 -1.78 0.72
H 0.96 -2.35 -0.91
H 1.63 0.55 -0.19
H 1.23 -0.05 -1.80
H -0.98 2.48 1.77

14
transition state, 37 kcal/mol above the reactant
C 1.63 -1.68 -0.18
C 1.13 -0.33 -0.64
N -0.30 -0.23 -0.41
C -0.74 0.86 0.09
S -0.13 2.41 0.53
C -2.17 1.04 0.29
O -2.71 1.37 1.42
Cl -3.27 0.78 -0.95
H 2.70 -1.79 -0.39
H 1.49 -1.80 0.90
H 1.09 -2.48 -0.68
H 1.67 0.48 -0.14
H 1.30 -0.21 -1.71
H -1.96 1.67 1.98

14
product, 26 kcal/mol relative to the reactant
C 1.81 -1.36 0.18
C 1.14 -0.41 -0.79
N -0.31 -0.42 -0.58
C -0.85 0.64 -0.20
S -0.58 2.33 0.25
C -2.11 1.23 0.19
O -2.75 0.91 1.35
Cl -3.29 1.60 -1.03
H 2.87 -1.43 -0.02
H 1.67 -1.03 1.21
H 1.38 -2.36 0.09
H 1.54 0.60 -0.68
H 1.31 -0.74 -1.81
H -2.10 0.51 1.95

Changing bonds at start, saddle and product (Å; atoms numbered as listed): S5–H14 1.34, 2.46, 2.92; S5–C6 2.77, 2.47, 1.89; O7–H14 2.16, 0.98, 0.96


CC(Cl)c1ccc(F)cc1 → C=Cc1ccc(F)cc1.Cl (loss of hydrogen chloride)

18
reactant, positions in Å
C 0.40 1.94 1.75
C -0.70 1.31 0.93
Cl -1.41 2.59 -0.15
C -0.30 0.13 0.09
C -1.27 -0.81 -0.26
C -0.96 -1.91 -1.04
C 0.35 -2.06 -1.47
F 0.67 -3.12 -2.23
C 1.34 -1.15 -1.15
C 1.01 -0.05 -0.37
H 1.17 2.37 1.11
H 0.85 1.19 2.40
H -0.01 2.75 2.36
H -1.53 1.02 1.57
H -2.29 -0.67 0.08
H -1.70 -2.64 -1.32
H 2.35 -1.30 -1.51
H 1.77 0.67 -0.11

18
transition state, 51 kcal/mol above the reactant
C 0.40 2.05 1.63
C -0.51 1.10 1.13
Cl -0.97 3.08 -0.79
C -0.22 -0.02 0.29
C -1.29 -0.80 -0.17
C -1.06 -1.90 -0.98
C 0.25 -2.19 -1.33
F 0.49 -3.24 -2.11
C 1.34 -1.43 -0.90
C 1.10 -0.34 -0.08
H 0.14 2.79 0.72
H 1.46 1.81 1.60
H 0.08 2.59 2.52
H -1.56 1.26 1.35
H -2.30 -0.53 0.10
H -1.86 -2.52 -1.35
H 2.33 -1.70 -1.21
H 1.92 0.26 0.25

18
product, 14 kcal/mol relative to the reactant
C 0.37 1.89 1.83
C -0.51 1.04 1.28
Cl -0.60 3.81 -1.15
C -0.20 -0.09 0.39
C -1.25 -0.89 -0.07
C -1.02 -1.97 -0.90
C 0.28 -2.24 -1.28
F 0.51 -3.29 -2.09
C 1.35 -1.47 -0.86
C 1.10 -0.40 -0.02
H -0.37 2.98 -0.20
H 1.44 1.81 1.66
H 0.03 2.68 2.48
H -1.56 1.17 1.51
H -2.26 -0.66 0.24
H -1.83 -2.60 -1.26
H 2.34 -1.72 -1.18
H 1.93 0.21 0.31

Bond lengths, start to saddle to product (Å; atoms in order): C1–H11 1.09, 1.20, 2.42; C2–Cl3 1.81, 2.79, 3.69; Cl3–H11 2.88, 1.89, 1.28